Calculated reaction path (electronic energies, gas phase; ±6 kJ/mol)

CC(N)C(=C=N)ON=S → CC(N)C(=C=N)OS#N ([1,2] shift of a group)

Start (Å)
C 0.12 1.19 1.25
C 0.61 0.03 0.39
N 1.85 0.30 -0.35
C -0.44 -0.39 -0.60
C -1.57 0.24 -0.82
N -2.55 0.92 -1.13
O -0.18 -1.51 -1.41
N -0.13 -2.64 -0.61
S 0.21 -3.94 -1.43
H 0.90 1.48 1.95
H -0.13 2.05 0.64
H -0.77 0.90 1.83
H 0.81 -0.83 1.02
H 2.61 0.47 0.30
H 1.74 1.14 -0.90
H -3.39 0.70 -0.60

Saddle point (Å), 47 kJ/mol above the start
C 0.16 1.16 1.24
C 0.70 0.07 0.32
N 1.92 0.44 -0.40
C -0.33 -0.38 -0.70
C -1.49 0.30 -0.85
N -2.44 1.00 -1.16
O -0.14 -1.45 -1.40
N -0.63 -3.07 -0.34
S -0.24 -4.27 -1.16
H 0.93 1.45 1.96
H -0.12 2.05 0.67
H -0.71 0.82 1.80
H 0.94 -0.81 0.91
H 2.65 0.69 0.26
H 1.75 1.26 -0.97
H -3.31 0.86 -0.65

Product (Å), -101 kJ/mol from the start
C 0.49 1.09 1.20
C 0.87 -0.06 0.28
N 2.07 0.18 -0.52
C -0.25 -0.42 -0.65
C -1.41 0.22 -0.70
N -2.42 0.89 -0.85
O -0.07 -1.56 -1.43
N -2.35 -2.57 -0.45
S -1.17 -2.81 -1.26
H 1.34 1.35 1.83
H 0.22 1.97 0.62
H -0.35 0.83 1.84
H 1.08 -0.95 0.89
H 2.87 0.35 0.08
H 1.95 1.01 -1.09
H -3.20 0.61 -0.26

Changing bonds at start, saddle and product (Å; atoms numbered as listed): O7–N8 1.39, 2.00, 2.69; O7–S9 2.46, 2.83, 1.68